Loss of methylamine, calculated (gas phase, no zero-point energy; closed-shell steps only; ±0.8 kcal/mol)

barrier in kcal/mol
CCC(NC)C1=C(C)BS1>>C=C1BS/C1=C\CC.CN  51.6
CN[C@]1(N)CC[C@@]1(C)C[SiH2]F>>CC1(C[SiH2]F)CCC1=N.CN  55.6
CN[C@H]1N[C@H](C)[C@H]1F>>CN.C[C@H]1N=C[C@@H]1F  58.7
CCSC1=COCCC1NC>>CCSC1=COCC=C1.CN  63.3
C=C[C@H](COCN)[C@@H](C)N>>C=C[C@H](C=O)[C@@H](C)N.CN  64.2
CN[C@H](C)C(=C=C=N)[C@H](O)F>>C=CC(=C=C=N)C(O)F.CN  78.0